Isomers, calculated energies in kcal/mol (electronic energies, gas phase; best shapes found; from a machine-learned potential, ±0.6 kcal/mol)

| isomer | energy |
|---|---|
| C[C@@]1(N)CC[Si@H](S)C1 | 0.0 |
| C/C(=C\S)CC[SiH2]N | 21.7 |
| C[C@@]1(N)CC[SiH2][C@@H]1S | 24.2 |
| CC(=N)CC[SiH2]CS | 34.2 |
| C=C(N)CC[SiH2]CS | 40.2 |
| CC(N)CC[SiH2]C=S | 47.3 |